Isomers by computed energy, kJ/mol (gas phase, no zero-point energy; best shapes found; ±2 kJ/mol)

| isomer | energy |
|---|---|
| OC(F)CCl | 0 |
| OC(Cl)CF | 29 |
| OCC(F)Cl | 33 |

| isomer | energy |
|---|---|
| C=C1C=CC=CN1 | 0 |
| Cc1ccc[c-][nH+]1 | 88 |
| CC1=CC=C=CN1 | 153 |
| C#C/C=C\C(C)=N | 154 |